Loss of carbon monoxide: 4 computed examples (gas phase, no zero-point energy; relative to separate molecules; closed-shell steps only; ±0.6 kcal/mol)

barrier in kcal/mol
Cn1[nH]s[nH]o1.O=CSCS>>Cn1[nH]s[nH]o1.SCS.[C-]#[O+]  38
O=C1OCC(O)CSC1=O>>O=C1OCC(O)CS1.[C-]#[O+]  58
CC(C)(C)[N+]#CC=O>>C#[N+]C(C)(C)C.[C-]#[O+]  66
O=C(Cl)C1COC1>>ClC1COC1.[C-]#[O+]  80